Calculated relative energies of isomers, kJ/mol (electronic energies, gas phase; best shapes found; ±3 kJ/mol)

CC[C@]1(N)SCC[C@@H]1S  0
CC/C(N)=C(/S)CCS  47
CCC(=N)C(S)CCS  54

C=C1CC(C)(C)N=C1C  0
CC1=NC(C)=C(C)CC1  2
C=C1CCC(C)C(C)=N1  13
CC1=N[C@]2(C)C[C@]2(C)C1  39
C=C(C)/N=C(/C)C(=C)C  105
C=C(C)C1(C)CC(C)=N1  107
C=C=C(C)/N=C(/C)CC  158